Isomers by computed energy, kcal/mol (electronic energies, gas phase; best shapes found; machine-learned potential, ±0.6 kcal/mol)

CNC(=O)CC(C)=O < C/N=C(\O)CC(C)=O < CN/C(O)=C/C(C)=O < C=C(O)/C=C(\O)NC < C[NH2+]C(=O)/C=C(\C)[O-] < CNC(O)=C=C(C)O
0.0, 13.7, 21.0, 32.4, 34.2, 48.5

CC1N=CCN1C=S < C/C=N\C1CC=NS1 < C=CN/C(C)=N\C=S < CC1N=CCC=[N+]1[S-] < C=CN1SC=NC1C < C=C/N=[S+]/[CH-]/N=C\C
0.0, 15.4, 16.0, 20.5, 20.9, 55.8

C1=NCN=C1 < C/N=C\C#N < [C-]#[N+]CN=C < C=NC1C=N1 < C=N[C]C=N
0.0, 7.2, 27.7, 46.9, 50.5

NC(=S)[C@](O)(F)[C@H]1CCO1 < NC(=S)[C@@]1(F)O[C@@H]1CCO < N=C(S)[C@](O)(F)[C@H]1CCO1
0.0, 11.8, 13.2